Isomers, calculated energies in kcal/mol (gas phase, electronic energies; best shapes found; machine-learned potential, ±0.6 kcal/mol)

| isomer | energy |
|---|---|
| C[Si]1(Cl)NCCCC1=P | 0.0 |
| C[Si]1(Cl)NCCC=C1P | 1.0 |
| C=N[Si](C)(Cl)/C(P)=C\C | 22.0 |
| C=C[C@H](P)[Si@](C)(Cl)N=C | 23.6 |
| C=C[C@H](P)[Si@@](C)(Cl)N=C | 24.3 |
| C[Si]1(Cl)[NH2+]CC=C[C-]1P | 37.9 |

| isomer | energy |
|---|---|
| C=CC12CCC=C1CCO2 | 0.0 |
| C=C/C(=C\C)C(=C)CC=O | 10.4 |
| C=CC(C=C)=C(C)CC=O | 10.8 |
| C=CC1(C=C)OCCC1=C | 15.1 |
| C=C1CCO[C@]12[C@H]1CC[C@H]12 | 24.9 |
| C=CC(=C)C(O)(C=C)C=C | 25.1 |

| isomer | energy |
|---|---|
| C=CC(O)N([SiH3])C=O | 0.0 |
| C=C([SiH3])C(O)NC=O | 10.1 |
| O[C@H]1N=COC[C@H]1[SiH3] | 13.3 |
| N=COCC([SiH3])C=O | 20.7 |
| O=C/N=C\OCC[SiH3] | 21.9 |
| C=C([SiH3])C(O)/N=C\O | 22.7 |

| isomer | energy |
|---|---|
| C[C@H]1CCC[C@@H](C)[C@@H]1CCl | 0.0 |
| C[C@H]1CCC(C)(C)[C@@H]1CCl | 4.8 |
| C=C[C@H](C)[C@@H](CCl)C(C)C | 24.9 |

| isomer | energy |
|---|---|
| NC[SiH2]/N=C1\C=CC1 | 0.0 |
| C=C/C=C/N1NC[SiH2]1 | 20.8 |
| C1=CC(N2NC[SiH2]2)C1 | 38.0 |
| C=[NH+]N([SiH2-])C1C=CC1 | 75.2 |

| isomer | energy |
|---|---|
| CC(=N)C1=C(C)CC1 | 0.0 |
| C=C(C)C(=C)C(=C)N | 0.6 |
| C=C(N)C1=C(C)CC1 | 4.0 |
| C=C1CC/C1=C(/C)N | 4.7 |
| CC12CCC1=C(N)C2 | 35.1 |